[R]C1C=CCC1 with hydrogen bromide (addition): calculated barriers for 16 substituents R (electronic energies, gas phase; relative to separate molecules; lowest routes found)

R = ethynyl: Br.C#CC1C=CCC1 → C#C[C@H]1CC[C@H](Br)C1

barrier, eV
Br.CS(=O)C1C=CCC1 → CS(=O)C1CCC(Br)C1: 1.23 ± 0.03
Br.C1=CCCC1 → BrC1CCCC1: 1.25 ± 0.02
Br.C#CC1C=CCC1 → C#C[C@H]1CC[C@H](Br)C1: 1.27 ± 0.02
Br.NCC1C=CCC1 → NC[C@H]1CC[C@H](Br)C1: 1.28 ± 0.02
Br.SC1C=CCC1 → S[C@H]1CC[C@H](Br)C1: 1.30 ± 0.02
Br.ClC1C=CCC1 → Cl[C@H]1CC[C@H](Br)C1: 1.31 ± 0.02
Br.FC(F)C1C=CCC1 → FC(F)[C@H]1CC[C@H](Br)C1: 1.32 ± 0.03
Br.COC(=O)C1C=CCC1 → COC(=O)[C@H]1CC[C@H](Br)C1: 1.33 ± 0.03
Br.CC(C)(C)C1C=CCC1 → CC(C)(C)[C@H]1CC[C@H](Br)C1: 1.41 ± 0.03
Br.Cc1ccc(C2C=CCC2)cc1 → Cc1ccc([C@H]2CC[C@H](Br)C2)cc1: 1.43 ± 0.04
Br.C=CC1C=CCC1 → C=C[C@H]1CC[C@H](Br)C1: 1.44 ± 0.02
Br.C1=CC(c2ccccc2)CC1 → Br[C@H]1CC[C@H](c2ccccc2)C1: 1.44 ± 0.04
Br.Clc1ccc(C2C=CCC2)cc1 → Clc1ccc([C@H]2CC[C@H](Br)C2)cc1: 1.47 ± 0.04
Br.CSC1C=CCC1 → CS[C@H]1CC[C@H](Br)C1: 1.50 ± 0.03
Br.OB(O)C1C=CCC1 → OB(O)[C@H]1CC[C@H](Br)C1: 1.50 ± 0.03
Br.CC(=O)NC1C=CCC1 → CC(=O)N[C@H]1CC[C@H](Br)C1: 1.55 ± 0.03